Calculated barriers (gas phase, electronic energies; relative to the pair in contact; ±0.7 kcal/mol)

reaction, barrier (kcal/mol)
C=[N+]([O-])[O-].OB(O)[SiH2]Cl>>C=[N+]([O-])O[SiH2]B(O)O.[Cl-]  10.6
CC#N.CSCC(=O)O[O-]>>CSCC(=O)[O-].N#CCO  23.3